[R]C1=CC1 with cyanomethanide (hydrogen transfer between molecules): calculated barriers for 9 substituents R (gas phase, no zero-point energy; relative to the pair in contact; products in contact; lowest routes found; machine-learned potential, ±3 kJ/mol)

R = chloromethyl: ClCC1=CC1.[CH2-]C#N → CC#N.ClCC1=[C-]C1

R,barrier / kJ/mol,reaction energy / kJ/mol
fluoro,27,-15
2-furyl,30,-10
methylthio,38,-3
chloromethyl,40,-2
isopropenyl,43,10
allyl,47,16
ethyl,48,20
methoxymethyl,50,16
cyclobutyl,52,21